Easiest reactions found, calculated (gas phase, electronic energies; relative to the pair in contact; products in contact; ±0.6 kcal/mol)

**C#CCC1CS1.[CH2-]C#N**
- C#C/C=C/C[S-].CC#N: activation energy 9.9 kcal/mol, ΔE -22.8 kcal/mol
- C#CCC(C[S-])CC#N: activation energy 12.3 kcal/mol, ΔE -42.8 kcal/mol
- [CH-]=C(CC#N)CC1CS1: activation energy 13.6 kcal/mol, ΔE -8.8 kcal/mol  (addition)
- C#CC[C-]1CS1.CC#N: activation energy 17.4 kcal/mol, ΔE 11.6 kcal/mol  (hydrogen transfer between molecules)